Calculated reactions, lowest barriers found (electronic energies, gas phase; products apart; closed-shell steps only; from a machine-learned potential)

Start: CN1C[C@@H](CO)C[C@@H](F)S1
→ CN1CC(CO)C=CS1.F: barrier 2.68 ± 0.03 eV, ΔE 0.41 ± 0.03 eV
→ C=NC[C@@H](CO)C[C@@H](F)S: barrier 3.10 ± 0.09 eV, ΔE 0.20 ± 0.03 eV
→ C=C1CC(F)SN(C)C1.O: barrier 3.10 ± 0.03 eV, ΔE 0.31 ± 0.03 eV
→ C=O.CN1CCCC(F)S1: barrier 4.18 ± 0.03 eV, ΔE 0.91 ± 0.03 eV

Start: N#CC(C#N)O/C(N)=C/O
→ N#CC=C=NC(O)C(N)=O: barrier 0.91 ± 0.03 eV, ΔE -1.03 ± 0.03 eV
→ N#C[C@@H]1N=C1[C@@H](O)C(N)=O: barrier 1.49 ± 0.03 eV, ΔE -0.40 ± 0.03 eV
→ N#CC(C#N)OC(=N)CO: barrier 2.84 ± 0.03 eV, ΔE -0.50 ± 0.03 eV
→ N#CC1O/C(=C/O)NC1=N: barrier 2.97 ± 0.03 eV, ΔE -0.50 ± 0.03 eV

Start: CCC(C)CCN=O
→ CC1CC[NH+]([O-])CC1: barrier 1.73 ± 0.09 eV, ΔE -0.23 ± 0.02 eV
→ CCC1CCN(O)C1: barrier 3.84 ± 0.02 eV, ΔE -0.67 ± 0.02 eV

Start: CC(P)/C(O)=N/CBr
→ Br.C=NC(=O)C(C)P: barrier 0.73 ± 0.02 eV, ΔE 0.77 ± 0.02 eV
→ C[C@@H]1P[C@]1(O)NCBr: barrier 1.86 ± 0.02 eV, ΔE 0.40 ± 0.02 eV
→ CC(P)=C=NCBr.O: barrier 3.40 ± 0.02 eV, ΔE 1.49 ± 0.02 eV
→ C[C@@H]1PN(CBr)[C@@H]1O: barrier 3.49 ± 0.02 eV, ΔE 0.00 ± 0.02 eV

Start: C=CC/C=C(/NO)C(C)O
→ C=CCC/C(=N/O)C(C)O: barrier 2.32 ± 0.03 eV, ΔE -0.59 ± 0.03 eV
→ CC1OCCCC=C1NO: barrier 2.83 ± 0.03 eV, ΔE -0.35 ± 0.03 eV
→ CC(O)/C(=C\C1CC1)NO: barrier 3.04 ± 0.03 eV, ΔE 0.24 ± 0.03 eV
→ C#C.C=C[C@@H](NO)[C@H](C)O: barrier 3.35 ± 0.03 eV, ΔE 1.82 ± 0.03 eV

Start: CC(=O)C1=C(F)CSN1C
→ C/N=C(\C(C)=O)C(F)C=S: barrier 2.64 ± 0.03 eV, ΔE 0.27 ± 0.03 eV
→ C=C(O)C1=C(F)CSN1C: barrier 2.96 ± 0.03 eV, ΔE 0.45 ± 0.03 eV